[2,3] sigmatropic shift: 12 computed examples (gas phase, no zero-point energy; closed-shell steps only; machine-learned potential)

barrier in kJ/mol
O=[N+]([O-])Oc1cccc(CS)c1 → O=NOC1C(=O)C=CC=C1CS: 136 ± 9
Cc1cccc(N[N+](=O)[O-])c1 → CC1=CC=CC(=N)C1ON=O: 197 ± 3
CCc1cccc(O[N+](=O)[O-])c1 → CCC1=CC=CC(=O)C1ON=O: 135 ± 9
[N-]=[N+]=Nc1cccc(C[N+](=O)[O-])c1 → C=C1C=C(N=[N+]=[N-])C=CC1ON=O: 236 ± 4
O=[N+]([O-])Nc1cccc(CF)c1 → N=C1C=CC=C(CF)C1ON=O: 195 ± 4
N#CCc1cccc(N[N+](=O)[O-])c1 → N#CCC1=CC=CC(=N)C1ON=O: 206 ± 4
O=[N+]([O-])Cc1cccc(O[N+](=O)[O-])c1 → O=NOC1C(=O)C=CC=C1C[N+](=O)[O-]: 140 ± 9
CSCc1cccc(N[N+](=O)[O-])c1 → CSCC1=CC=CC(=N)C1ON=O: 196 ± 4
O=[N+]([O-])Oc1cccc(CCl)c1 → O=NOC1C(=O)C=CC=C1CCl: 136 ± 9
O=[N+]([O-])Oc1cccc(CF)c1 → O=NOC1C(=O)C=CC=C1CF: 137 ± 9
COC(=O)Cc1cccc(N[N+](=O)[O-])c1 → COC(=O)CC1=CC=CC(=N)C1ON=O: 195 ± 5
O=[N+]([O-])Cc1cccc(B(O)O)c1 → C=C1C=C(B(O)O)C=CC1ON=O: 229 ± 4